Calculated reactions and barriers (gas phase, electronic energies; products apart; closed-shell steps only; machine-learned potential)

C[Si:5](C)(C)[CH2:1][O:2][O:3][CH3:4] → C[Si:5](C)(C)[O:2][CH3:1].[O:3]=[CH2:4] (loss of formaldehyde): broken C1-Si5, O2-O3, C4-H6; formed C1-H6, O2-Si5; ΔE -70.0 ± 0.6 kcal/mol; barrier 27.1 ± 0.6 kcal/mol

C[Si](C)(C)[CH2:1][O:2][O:3]C → C[OH:3].C[Si](C)(C)[CH:1]=[O:2] (loss of methanol): broken C1-H4, O2-O3; formed O3-H4; ΔE -41.9 ± 0.6 kcal/mol; barrier 32.2 ± 2.1 kcal/mol

* * *

OCC[O:3][O:2][CH3:1] → OCC[OH:3].[CH2:1]=[O:2] (loss of formaldehyde): broken C1-H4, O2-O3; formed O3-H4; ΔE -44.5 ± 0.2 kcal/mol; barrier 41.7 ± 2.0 kcal/mol

C[O:1][O:2][CH2:3]CO → C[OH:1].OC[CH:3]=[O:2] (loss of methanol): broken O1-O2, C3-H4; formed O1-H4; ΔE -49.2 ± 0.2 kcal/mol; barrier 42.6 ± 2.0 kcal/mol

CO[O:1][CH2:2][CH2:3]O → CO[OH:1].O[CH:3]=[CH2:2] (fragmentation): broken O1-C2, C3-H4; formed O1-H4; ΔE +15.1 ± 0.2 kcal/mol; barrier 68.2 ± 0.3 kcal/mol

* * *

C[O:3][O:2][CH2:1]Cc1ccccc1 → C[OH:3].c1ccc(C[CH:1]=[O:2])cc1 (loss of methanol): broken C1-H4, O2-O3; formed O3-H4; ΔE -48.3 ± 0.5 kcal/mol; barrier 41.5 ± 2.0 kcal/mol